Calculated relative energies of isomers, kcal/mol (electronic energies, gas phase; best shapes found; machine-learned potential, ±0.6 kcal/mol)

isomer,energy
CC(=O)N(C)CB(O)O,0.0
CN1CB(O)OC1(C)O,14.9
C=C(O)N(C)CB(O)O,27.8